Computed reactant, transition state and product (gas phase, electronic energies; from a machine-learned potential, ±0.7 kcal/mol)

C/C=C(/N=O)C(=S)COC → C=C/C(N=O)=C(\S)COC ([1,5] hydrogen shift)

Reactant (Å):
C -0.851 2.883 0.197
C -1.382 1.576 -0.268
C -1.039 0.346 0.150
N -1.597 -0.831 -0.527
O -2.607 -0.621 -1.160
C -0.039 -0.015 1.157
S 0.105 0.746 2.585
C 0.825 -1.197 0.801
O 1.294 -1.018 -0.513
C 1.883 -2.198 -1.017
H -1.580 3.360 0.854
H -0.697 3.544 -0.655
H 0.074 2.779 0.757
H -2.111 1.592 -1.073
H 1.646 -1.275 1.516
H 0.208 -2.103 0.865
H 1.156 -3.016 -1.035
H 2.743 -2.499 -0.413
H 2.212 -1.985 -2.029

Transition state (Å), 24.1 kcal/mol above it:
C -1.245 2.874 0.393
C -1.421 1.762 -0.431
C -1.036 0.454 -0.077
N -1.425 -0.645 -0.909
O -2.304 -0.373 -1.711
C 0.009 0.177 0.814
S 0.715 1.312 1.833
C 0.682 -1.175 0.716
O 1.425 -1.196 -0.478
C 1.965 -2.480 -0.716
H -1.615 2.820 1.411
H -1.337 3.852 -0.060
H -0.056 2.503 0.954
H -1.696 1.888 -1.472
H 1.337 -1.322 1.579
H -0.081 -1.960 0.709
H 1.168 -3.219 -0.831
H 2.622 -2.788 0.103
H 2.538 -2.420 -1.634

Product (Å), at -0.3 kcal/mol:
C -1.766 2.791 0.435
C -1.680 1.921 -0.573
C -1.084 0.581 -0.466
N -1.847 -0.523 -0.929
O -2.973 -0.228 -1.314
C 0.156 0.250 -0.008
S 1.387 1.365 0.498
C 0.583 -1.187 0.162
O 1.974 -1.269 -0.035
C 2.454 -2.561 0.261
H -1.387 2.556 1.420
H -2.240 3.752 0.299
H 0.653 2.467 0.305
H -2.125 2.160 -1.530
H 0.331 -1.493 1.187
H 0.038 -1.831 -0.527
H 1.982 -3.312 -0.377
H 2.264 -2.817 1.308
H 3.525 -2.555 0.080

Bond lengths, start to saddle to product (Å; atoms in order): C1–H13 1.09, 1.37, 2.44; S7–H13 2.73, 1.67, 1.34


CC1=C(C)S[C@]2(F)S[C@@H]2C1 → CC(=S)[C@@]1(C)C[C@H]1C(F)=S

Reactant (Å):
C -2.065 -0.128 -0.383
C -0.603 0.191 -0.306
C 0.027 0.645 0.788
C -0.576 0.998 2.114
S 1.789 0.922 0.724
C 2.251 -0.552 -0.159
F 2.689 -1.544 0.669
S 3.069 -0.465 -1.752
C 1.372 -0.956 -1.267
C 0.208 -0.038 -1.564
H -2.586 0.031 0.556
H -2.544 0.487 -1.148
H -2.208 -1.169 -0.677
H -0.252 0.294 2.880
H -0.246 1.989 2.426
H -1.661 1.005 2.075
H 1.194 -2.023 -1.330
H -0.410 -0.456 -2.357
H 0.605 0.918 -1.910

Transition state (Å), 36.7 kcal/mol above it:
C -0.363 0.382 -1.844
C -0.317 -0.203 -0.462
C 0.858 -0.695 0.111
C 2.133 -0.819 -0.657
S 0.835 -1.005 1.791
C -0.280 0.540 2.117
F 0.650 1.581 2.107
S -1.357 0.541 3.438
C -1.110 0.648 0.896
C -1.625 -0.532 0.243
H -1.176 1.104 -1.922
H -0.545 -0.396 -2.588
H 0.562 0.894 -2.098
H 2.817 -1.497 -0.155
H 1.954 -1.166 -1.673
H 2.618 0.159 -0.710
H -1.433 1.641 0.613
H -1.592 -1.445 0.828
H -2.502 -0.407 -0.379

Product (Å), at 12.3 kcal/mol:
C -0.286 -0.140 -1.839
C -0.373 -0.359 -0.344
C 0.824 -0.999 0.279
C 2.144 -0.395 -0.112
S 0.724 -2.244 1.314
C -0.534 1.254 1.723
F 0.055 2.459 1.577
S -0.559 0.530 3.154
C -1.052 0.806 0.427
C -1.718 -0.527 0.264
H -1.207 0.313 -2.202
H -0.153 -1.093 -2.352
H 0.541 0.516 -2.106
H 2.946 -0.813 0.485
H 2.348 -0.593 -1.166
H 2.114 0.689 0.013
H -1.347 1.625 -0.215
H -1.773 -1.133 1.158
H -2.568 -0.573 -0.401

Changing bonds at start, saddle and product (Å; atoms numbered as listed): S5–C6 1.78, 1.93, 3.74; S8–C9 1.83, 2.56, 2.78; C2–C9 2.48, 1.79, 1.55